Calculated reaction path (electronic energies, gas phase; from a machine-learned potential, ±2 kJ/mol)

CS(=O)(=O)CP → C=P.CS(=O)O

Start (Å)
P 1.151 1.493 -1.270
C 1.242 0.391 0.213
S 0.109 -0.976 0.333
C -1.472 -0.224 0.565
O 0.096 -1.668 -0.922
O 0.434 -1.683 1.538
H 0.887 0.472 -2.206
H -0.206 1.865 -1.140
H 2.221 -0.093 0.228
H 1.152 0.972 1.131
H -2.165 -1.052 0.690
H -1.737 0.358 -0.312
H -1.451 0.386 1.463

Saddle point (Å), 196 kJ/mol above the start
P 1.542 1.314 -1.664
C 1.312 1.016 0.061
S 0.114 -0.743 0.288
C -1.535 -0.682 0.946
O -0.224 -0.977 -1.199
O 0.838 -1.825 0.909
H 0.414 -0.295 -1.718
H 0.420 2.173 -1.798
H 2.149 0.572 0.594
H 0.756 1.715 0.676
H -2.012 -1.632 0.720
H -2.063 0.143 0.475
H -1.450 -0.539 2.020

Product (Å), +105 kJ/mol from the start
P 2.008 1.690 -1.996
C 2.060 1.427 -0.349
S -0.576 -0.434 0.780
C -1.994 -1.485 1.036
O -0.753 -0.506 -0.847
O 0.589 -1.224 1.170
H -0.144 0.145 -1.223
H 1.659 3.064 -1.954
H 2.294 0.438 0.029
H 1.875 2.189 0.395
H -1.812 -2.410 0.494
H -2.886 -0.983 0.672
H -2.060 -1.671 2.105

Bond lengths, start to saddle to product (Å; atoms in order): P1–H7 1.41, 1.97, 2.76; C2–S3 1.78, 2.14, 3.42; O5–H7 2.62, 1.07, 0.97